Calculated reaction path (electronic energies, gas phase; ±3 kJ/mol)

CC(C)(C)/[O+]=C/C=C\B(O)O → CC(C)(C)[OH+]C1C=CB(O)O1

Start (Å)
C 2.73 1.32 0.53
C 1.44 1.35 0.94
C 0.48 0.47 0.37
O -0.72 0.53 0.76
B 3.43 0.41 -0.56
O 2.66 -0.43 -1.31
O 4.76 0.57 -0.64
H 3.40 2.03 1.02
H 1.09 2.03 1.70
H 0.77 -0.25 -0.39
H 3.12 -0.96 -1.97
H 5.25 0.05 -1.28
C -1.26 -1.49 -0.61
C -1.83 -0.35 0.19
C -2.56 -0.81 1.44
C -2.65 0.62 -0.64
H -0.76 -1.15 -1.52
H -0.58 -2.10 -0.02
H -2.10 -2.12 -0.91
H -3.43 -1.38 1.13
H -1.92 -1.45 2.05
H -2.89 0.04 2.03
H -2.99 1.46 -0.04
H -3.52 0.09 -1.02
H -2.07 0.99 -1.49

Saddle point (Å), 149 kJ/mol above the start
C 2.52 1.44 1.49
C 1.31 0.94 1.78
C 0.85 -0.05 0.76
O -0.15 0.44 -0.14
B 2.96 0.83 0.14
O 1.90 -0.08 -0.27
O 4.04 1.03 -0.60
H 3.03 2.16 2.10
H 0.69 1.16 2.64
H 0.64 -1.06 1.11
H 0.93 0.31 -0.86
H 4.13 0.52 -1.41
C -0.94 -1.72 -1.03
C -1.37 -0.40 -0.43
C -2.11 -0.55 0.88
C -2.13 0.46 -1.42
H -0.37 -1.56 -1.95
H -0.35 -2.32 -0.34
H -1.82 -2.29 -1.29
H -3.05 -1.07 0.69
H -1.55 -1.15 1.60
H -2.34 0.42 1.31
H -2.39 1.42 -0.98
H -3.05 -0.05 -1.70
H -1.55 0.62 -2.32

Product (Å), 42 kJ/mol from the start
C 2.63 1.57 1.33
C 1.37 1.28 1.70
C 0.87 0.12 0.90
O -0.34 0.58 0.14
B 2.98 0.55 0.21
O 1.83 -0.25 -0.01
O 4.11 0.38 -0.46
H 3.22 2.35 1.78
H 0.76 1.74 2.46
H 0.49 -0.73 1.46
H -0.05 1.19 -0.55
H 4.13 -0.33 -1.10
C -0.64 -1.54 -1.16
C -1.39 -0.43 -0.45
C -2.18 -0.89 0.74
C -2.18 0.45 -1.39
H -0.02 -1.15 -1.96
H -0.02 -2.11 -0.47
H -1.38 -2.21 -1.58
H -2.97 -1.54 0.38
H -1.58 -1.47 1.44
H -2.63 -0.05 1.26
H -2.65 1.27 -0.86
H -2.97 -0.16 -1.84
H -1.56 0.83 -2.20

Bond lengths, start to saddle to product (Å; atoms in order): O6–H11 0.96, 1.20, 2.43; C3–O6 2.90, 1.47, 1.38; O4–H11 4.94, 1.30, 0.97